Isomers by computed energy, kcal/mol (electronic energies, gas phase; best shapes found; machine-learned potential, ±0.6 kcal/mol)

C[SiH2]C=C=C(CO)OCF < C[SiH2]C(C#CCO)OCF < C[Si@@H]1/C(=C/CO)[C@H]1OCF
0.0, 5.2, 10.0

C/N=C(\N)C(=O)C(N)=O < C/N=C(\N)C(=O)C(=N)O < C/N=C1\NC(N)(O)C1=O < C/N=C(\N)C1(O)OC1=N < C/N=C(\N)C1(O)NC1=O
0.0, 9.6, 29.0, 35.7, 35.8

COC(C)SNC=O < CC(OCC=O)SN < C=C(OCCO)SN < CC(O/C=C/O)SN
0.0, 9.6, 18.8, 21.9

CC(=O)N(C=O)CC(C)C < CC(=O)NCC(C)CC=O < C/C(O)=N\CC(C)CC=O < CC(=O)CC(CN)CC=O
0.0, 5.9, 19.7, 21.1